Easiest reactions found, calculated (gas phase, electronic energies; reactants and products apart; closed-shell steps only; machine-learned potential)

N=CBr

| product | barrier (kcal/mol) | reaction energy (kcal/mol) | kind |
|---|---|---|---|
| Br.[C-]#[NH+] | 40 ± 1 | 21 ± 1 | loss of hydrogen bromide |
| Br.C#N | 45 ± 1 | 6 ± 1 | loss of hydrogen bromide |
| N#CBr.[H][H] | 104 ± 1 | 30 ± 1 | loss of hydrogen |

N#Cc1ccc(C=N)cc1

| product | barrier (kcal/mol) | reaction energy (kcal/mol) | kind |
|---|---|---|---|
| C#N.N#Cc1ccccc1 | 107 ± 1 | 12 ± 1 | loss of hydrogen cyanide |

C=CC=C.N=Cc1cccs1

| product | barrier (kcal/mol) | reaction energy (kcal/mol) | kind |
|---|---|---|---|
| C1=CCC(c2cccs2)NC1 | 22 ± 1 | -30 ± 1 | [4+2] cycloaddition |
| N=C[C@]12CC=CC[C@H]1C=CS2 | 31 ± 1 | -19 ± 1 | [4+2] cycloaddition |
| N=CC1=C[C@H]2CC=CC[C@H]2S1 | 31 ± 1 | -23 ± 1 | [4+2] cycloaddition |
| C=C[C@H](C)[C@@H]1C=CSC1=C=N | 53 ± 1 | 8 ± 1 | addition |

C=CC=C.N=CC1CCC1

| product | barrier (kcal/mol) | reaction energy (kcal/mol) | kind |
|---|---|---|---|
| C1=CCC(C2CCC2)NC1 | 26 ± 1 | -31 ± 1 | [4+2] cycloaddition |
| C/C=C/C/N=C\C1CCC1 | 67 ± 1 | -15 ± 1 | addition |
| C=CC=C.NC=C1CCC1 | 77 ± 1 | 3 ± 1 | hydrogen shift, carried by another molecule |

C=CC=C.CCC=N

| product | barrier (kcal/mol) | reaction energy (kcal/mol) | kind |
|---|---|---|---|
| CCC1CC=CCN1 | 26 ± 1 | -31 ± 1 | [4+2] cycloaddition |
| C=CC(C)N/C=C/C | 39 ± 1 | -14 ± 1 | addition |
| C=CCCN/C=C/C | 43 ± 1 | -12 ± 1 | addition |
| C=C=CCC(N)CC | 46 ± 1 | -5 ± 1 | addition |
| C/C=C\CCCC=N | 58 ± 2 | -21 ± 1 | addition |

C=CC=C.N=Cc1ccc(N)cc1

| product | barrier (kcal/mol) | reaction energy (kcal/mol) | kind |
|---|---|---|---|
| C/C=C/C/N=C\c1ccc(N)cc1 | 63 ± 1 | -13 ± 1 | addition |

C=CC=C.C=CC=N

| product | barrier (kcal/mol) | reaction energy (kcal/mol) | kind |
|---|---|---|---|
| N=CC1CC=CCC1 | 21 ± 1 | -41 ± 1 | [4+2] cycloaddition |
| C=CC1CCC=CN1 | 25 ± 1 | -34 ± 1 | [4+2] cycloaddition |
| C=C[C@@H]1C[C@@H](C=N)C1 | 40 ± 2 | -16 ± 1 | [2+2] cycloaddition |

C=CC=C.CC(=O)OC=N

| product | barrier (kcal/mol) | reaction energy (kcal/mol) | kind |
|---|---|---|---|
| C=CC(CNC=O)C(C)=O | 42 ± 1 | -26 ± 1 |  |
| C=CC(C)OC(=C)OC=N | 46 ± 1 | 14 ± 1 | addition |
| C=CCCOC(=C)OC=N | 52 ± 1 | 13 ± 1 | addition |
| C/C=C\CCC(=O)OC=N | 53 ± 2 | -19 ± 1 | addition |
| C=C=CCNCOC(C)=O | 55 ± 1 | 1 ± 1 | addition |

C=CC=C.N=COc1ccccc1

| product | barrier (kcal/mol) | reaction energy (kcal/mol) | kind |
|---|---|---|---|
| C=C[C@H]1C[C@H]2C=C[C@@H]1C=C2OC=N | 37 ± 1 | 4 ± 1 | [4+2] cycloaddition |

C=CC=C.N#Cc1ccc(C=N)cc1

| product | barrier (kcal/mol) | reaction energy (kcal/mol) | kind |
|---|---|---|---|
| N#C[C@]12C=CC(C=N)=C[C@H]1CC=CC2 | 38 ± 1 | -8 ± 1 | [4+2] cycloaddition |
| N#CC1=C[C@H]2CC=CC[C@@]2(C=N)C=C1 | 38 ± 1 | -6 ± 1 | [4+2] cycloaddition |

C=CC=C.N=CF

| product | barrier (kcal/mol) | reaction energy (kcal/mol) | kind |
|---|---|---|---|
| FC1CC=CCN1 | 27 ± 1 | -28 ± 1 | [4+2] cycloaddition |
| C/C=C\CC(=N)F | 43 ± 1 | -27 ± 1 | addition |
| C=C=CCC(N)F | 47 ± 1 | -8 ± 1 | addition |
| C=C=CCNCF | 49 ± 1 | 4 ± 1 | addition |

C=CC=C.COc1ccc(C=N)cc1

| product | barrier (kcal/mol) | reaction energy (kcal/mol) | kind |
|---|---|---|---|
| C=C[C@H]1C[C@@H]2C=C(C=N)[C@H]1C=C2OC | 35 ± 1 | 2 ± 1 | [4+2] cycloaddition |
| COC1=CC=C(C=N)[C@H]2CC=CC[C@@H]12 | 37 ± 1 | -7 ± 1 | [4+2] cycloaddition |
| C=C[C@H]1C[C@H]2C=C(OC)[C@@H]1C=C2C=N | 38 ± 1 | 0 ± 1 | [4+2] cycloaddition |
| C/C=C\Cc1cc(OC)ccc1C=N | 49 ± 2 | -21 ± 1 | addition |